Computed reactant, transition state and product (electronic energies, gas phase; from a machine-learned potential, ±0.6 kcal/mol)

CC1=CO[C@@H]1[C@@H]1CN1 → C/C(C=O)=C\C1CN1 (ring opening)

Start (Å)
C -0.58 2.20 0.32
C -0.28 1.14 -0.66
C -0.48 0.89 -1.96
O 0.13 -0.36 -2.03
C 0.41 -0.20 -0.59
C -0.20 -1.28 0.23
C 0.42 -1.61 1.52
N 0.50 -2.55 0.40
H -1.19 1.83 1.15
H -1.12 3.02 -0.15
H 0.33 2.61 0.75
H -0.92 1.35 -2.83
H 1.50 -0.16 -0.45
H -1.28 -1.38 0.11
H -0.20 -1.93 2.35
H 1.32 -1.07 1.80
H 1.42 -2.49 -0.03

Saddle point (Å), 24.0 kcal/mol above the start
C -1.07 2.03 0.09
C -0.30 1.07 -0.75
C -0.09 0.93 -2.09
O 0.35 -0.28 -2.32
C 0.38 -0.14 -0.34
C -0.16 -1.11 0.61
C 0.78 -1.61 1.66
N 0.41 -2.48 0.56
H -1.85 1.51 0.66
H -1.57 2.76 -0.54
H -0.45 2.57 0.80
H -0.17 1.65 -2.90
H 1.44 -0.23 -0.52
H -1.22 -1.08 0.83
H 0.36 -1.88 2.62
H 1.78 -1.19 1.68
H 1.14 -2.50 -0.14

Product (Å), -25.2 kcal/mol from the start
C -1.46 1.50 -0.35
C -0.23 0.80 -0.86
C 0.35 1.28 -2.13
O 1.38 0.88 -2.63
C 0.39 -0.22 -0.24
C -0.02 -0.85 1.01
C 1.03 -1.49 1.85
N 0.08 -2.33 1.12
H -2.14 0.81 0.15
H -2.00 1.96 -1.18
H -1.20 2.29 0.36
H -0.24 2.07 -2.64
H 1.27 -0.63 -0.73
H -0.89 -0.45 1.52
H 0.91 -1.49 2.92
H 2.05 -1.43 1.49
H 0.51 -2.69 0.28

Changing bonds at start, saddle and product (Å; atoms numbered as listed): O4–C5 1.48, 1.99, 2.81


FC1=C(Cl)C(Cl)OCC1 → Cl.FC1=CCOC=C1Cl (loss of hydrogen chloride)

Start (Å)
F -1.93 -1.54 -0.73
C -0.97 -0.75 -0.26
C -1.16 0.08 0.76
Cl -2.63 0.22 1.62
C 0.02 0.86 1.25
Cl 0.89 -0.17 2.50
O 0.90 1.27 0.28
C 0.95 0.57 -0.96
C 0.36 -0.83 -0.91
H -0.30 1.73 1.81
H 0.40 1.16 -1.70
H 2.00 0.54 -1.25
H 1.01 -1.51 -0.35
H 0.26 -1.21 -1.92

Saddle point (Å), 35.6 kcal/mol above the start
F -1.88 -1.59 -0.55
C -1.02 -0.64 -0.33
C -1.30 0.32 0.63
Cl -2.71 0.29 1.59
C -0.23 1.14 0.99
Cl 1.41 -1.25 1.87
O 0.81 1.38 0.25
C 0.93 0.62 -0.99
C 0.30 -0.74 -0.83
H -0.25 1.70 1.91
H 0.46 1.24 -1.76
H 2.00 0.55 -1.16
H 0.84 -1.18 0.19
H 0.45 -1.41 -1.66

Product (Å), 11.7 kcal/mol from the start
F -1.71 -1.79 -0.33
C -0.96 -0.70 -0.36
C -1.29 0.36 0.58
Cl -2.81 0.38 1.37
C -0.33 1.25 0.87
Cl 1.67 -1.87 2.09
O 0.87 1.24 0.26
C 0.83 0.73 -1.08
C 0.13 -0.60 -1.13
H -0.42 1.98 1.67
H 0.33 1.47 -1.71
H 1.87 0.64 -1.39
H 1.18 -1.27 1.07
H 0.45 -1.40 -1.77

Bond lengths, start to saddle to product (Å; atoms in order): C5–Cl6 1.83, 3.03, 3.91; C9–H13 1.09, 1.23, 2.53; Cl6–H13 3.15, 1.78, 1.28


COC(=N)C(C)C(=O)O → C/C=C(\N)OC.O=C=O (loss of carbon dioxide)

Start (Å)
C -1.35 1.91 -1.51
O -0.33 0.93 -1.31
C -0.17 0.53 -0.04
N -0.88 1.00 0.90
C 0.87 -0.57 0.03
C 1.49 -0.73 1.42
C 0.27 -1.91 -0.39
O 0.93 -2.77 -0.90
O -1.03 -2.12 -0.10
H -1.33 2.13 -2.58
H -2.32 1.53 -1.21
H -1.13 2.80 -0.93
H -0.59 0.61 1.79
H 1.65 -0.35 -0.70
H 1.93 0.20 1.75
H 0.75 -1.05 2.15
H 2.26 -1.49 1.38
H -1.42 -1.32 0.28

Saddle point (Å), 33.2 kcal/mol above the start
C -1.46 1.77 -1.52
O -0.23 1.05 -1.28
C -0.05 0.51 -0.11
N -1.04 0.59 0.81
C 0.98 -0.49 -0.01
C 1.71 -0.66 1.31
C 0.05 -1.91 -0.21
O 0.74 -2.80 -0.64
O -1.15 -1.84 0.15
H -1.27 2.33 -2.43
H -2.27 1.06 -1.66
H -1.68 2.43 -0.69
H -0.63 0.39 1.73
H 1.64 -0.47 -0.87
H 2.37 0.18 1.50
H 1.03 -0.78 2.15
H 2.31 -1.57 1.24
H -1.44 -0.44 0.57

Product (Å), 0.4 kcal/mol from the start
C -1.13 1.54 -1.57
O -0.54 0.30 -1.21
C -0.11 0.24 0.09
N -1.15 0.41 1.02
C 1.18 0.02 0.36
C 1.74 -0.23 1.72
C -0.43 -2.57 -1.29
O 0.46 -2.60 -2.02
O -1.33 -2.58 -0.55
H -1.39 1.46 -2.63
H -2.03 1.75 -0.99
H -0.42 2.36 -1.43
H -0.85 0.29 1.97
H 1.85 0.03 -0.49
H 2.15 0.68 2.17
H 0.99 -0.61 2.41
H 2.55 -0.96 1.68
H -1.94 -0.19 0.81

Bond lengths, start to saddle to product (Å; atoms in order): C5–C7 1.53, 1.71, 3.46; O9–H18 0.96, 1.49, 2.82; N4–H18 2.46, 1.13, 1.01